Calculated reactions, lowest barriers found (gas phase, electronic energies; relative to separate molecules; products apart, ions in contact; closed-shell steps only; machine-learned potential)

reaction, barrier, reaction energy (kJ/mol)
S=C=C1SNC1CCl -> S=[NH+]C(C#C[S-])CCl | 136 ± 9 | 96 ± 9
S=C=C1SNC1CCl -> N=CCCl.S=C=C=S | 158 ± 9 | 59 ± 9
S=C=C1SNC1CCl -> S=C=C1CC(Cl)NS1 | 230 ± 2 | -89 ± 2
S=C=C1SNC1CCl -> SC#CSN/C=C/Cl | 233 ± 2 | 34 ± 2
SC1C=NCO1 -> OC/N=C\C=S | 162 ± 2 | 64 ± 2
SC1C=NCO1 -> S.c1cocn1 | 180 ± 2 | -1 ± 2
SC1C=NCO1 -> C=NC(S)C=O | 180 ± 2 | 38 ± 2
SC1C=NCO1 -> C1N[C@H]2S[C@H]2O1 | 248 ± 2 | 24 ± 2
SC1C=NCO1 -> C=NCC(=O)S | 250 ± 2 | -9 ± 2
SC1C=NCO1 -> [C-]#[N+]COCS | 309 ± 2 | 91 ± 2
SC1C=NCO1 -> C1=COCN=1.S | 326 ± 2 | 358 ± 2
FCC1=C(Cl)SCC=N1 -> C=C/N=C(/CF)C(=S)Cl | 158 ± 3 | 81 ± 3
FCC1=C(Cl)SCC=N1 -> FCC1N=C[CH-][S+]=C1Cl | 202 ± 3 | 119 ± 3
FCC1=C(Cl)SCC=N1 -> FCC1=NC=CSC1Cl | 211 ± 3 | -14 ± 3
FCC1=C(Cl)SCC=N1 -> FCC1=NC[C@H]2S[C@@]12Cl | 286 ± 3 | 6 ± 3
CO/C=C/[N+](=O)[O-].O=COO -> CO[C@H]1O[C@@H]1[N+](=O)[O-].O=CO | 83 ± 3 | -202 ± 3
CO/C=C/[N+](=O)[O-].O=COO -> CO/C=C/[N+](=O)O[O-].O=CO | 169 ± 3 | 112 ± 3
CO/C=C/[N+](=O)[O-].O=COO -> COC(O)/C=[N+](\[O-])O.O=C=O | 172 ± 9 | -359 ± 3
CO/C=C/[N+](=O)[O-].O=COO -> COC(/C=[N+](/[O-])O)C(=O)OO | 177 ± 3 | -28 ± 3
CO/C=C/[N+](=O)[O-].O=COO -> CO/C=C/[N+](=O)OO.O=C[O-] | 220 ± 3 | 160 ± 3
C/C(CO)=N/P.C=C(N)CO -> CC(CO)(CC(=N)CO)NP | 72 ± 3 | -96 ± 3
C/C(CO)=N/P.C=C(N)CO -> C/C(COC(C)(N)CO)=N/P | 96 ± 3 | -92 ± 3
C/C(CO)=N/P.C=C(N)CO -> C/C(CO)=N/PCC(N)CO | 166 ± 3 | -110 ± 3
CC1=COSC1.OC1=CSBO1 -> C[C@H]1CSO[C@@H]1[C@H]1SBOC1=O | 82 ± 4 | -160 ± 4
CC1=COSC1.OC1=CSBO1 -> C[C@]1([C@H]2SBOC2=O)COSC1 | 112 ± 4 | -156 ± 4
CC1=COSC1.OC1=CSBO1 -> CC1(B2OC(O)=CS2)COSC1 | 124 ± 4 | -115 ± 4
CC1=COSC1.OC1=CSBO1 -> CC1(OC2=CSBO2)COSC1 | 204 ± 4 | -52 ± 4
N=C1C[C@H]2CCS[C@@H]12 -> C1=CSCC1.C=C=N | 250 ± 2 | 121 ± 2
N=C1C[C@H]2CCS[C@@H]12 -> N#CCC1[CH-][SH+]CC1 | 251 ± 2 | 163 ± 2
N=C1C[C@H]2CCS[C@@H]12 -> NC1=CC(CC=S)C1 | 284 ± 9 | 94 ± 2
N=C1C[C@H]2CCS[C@@H]12 -> C=C[C@@H]1CC(=N)[C@@H]1S | 313 ± 9 | 80 ± 2
N=C1C[C@H]2CCS[C@@H]12 -> N#CCC1CCSC1 | 333 ± 3 | -84 ± 2
N=C1C[C@H]2CCS[C@@H]12 -> C[C@H]1CCS[C@H]1C#N | 348 ± 3 | -81 ± 2
N=C1C[C@H]2CCS[C@@H]12 -> NC1=C[C@H]2CCS[C@@H]12 | 351 ± 2 | 5 ± 2
C=C(C(O)P)C(N)(N)O -> C=C(C(=N)N)C(O)P.O | 188 ± 3 | 21 ± 3
C=C(C(O)P)C(N)(N)O -> C=C(C=P)C(N)(N)O.O | 227 ± 3 | 32 ± 3
CCC(S)CC.NNC(N)=O -> CCC(CC)SC(=O)NN.N | 167 ± 3 | 3 ± 3
CC(C#N)[SiH2]N(C)C -> CC=C=N[SiH2]N(C)C | 195 ± 2 | 39 ± 2
CC(C#N)[SiH2]N(C)C -> CC=C=N.C[N+](C)=[SiH-] | 286 ± 2 | 261 ± 2
CC(C#N)[SiH2]N(C)C -> CC[SiH](C#N)N(C)C | 355 ± 2 | -57 ± 2
CC(C#N)[SiH2]N(C)C -> CC(=C=N)[SiH2]N(C)C | 367 ± 2 | 89 ± 2
CC(C#N)[SiH2]N(C)C -> C[C@H](C#N)[Si@@H]1CN1C.[H][H] | 387 ± 2 | 209 ± 2
CO/C(CS)=C(\C)O -> C=C(OC)C(C)=O.S | 138 ± 2 | 16 ± 2
CO/C(CS)=C(\C)O -> COC(CS)C(C)=O | 168 ± 2 | -43 ± 2
CO/C(CS)=C(\C)O -> CC(O)=C=CS.CO | 305 ± 2 | 121 ± 2
O=[N+]([O-])/C=C\C(F)(F)F.[N-]=[N+]=N -> O=[N+]([O-])[C@H]1N=NN[C@H]1C(F)(F)F | 67 ± 4 | -105 ± 4
O=[N+]([O-])/C=C\C(F)(F)F.[N-]=[N+]=N -> [N-]=[N+]=NC(CC(F)(F)F)[N+](=O)[O-] | 125 ± 4 | -119 ± 4
O=[N+]([O-])/C=C\C(F)(F)F.[N-]=[N+]=N -> [N-]=[N+]=NC(C[N+](=O)[O-])C(F)(F)F | 129 ± 4 | -106 ± 4
O=[N+]([O-])/C=C\C(F)(F)F.[N-]=[N+]=N -> N=NN1[C@@H](C(F)(F)F)[C@H]1[N+](=O)[O-] | 160 ± 4 | 29 ± 4